Loss of acetylene, calculated barrier (electronic energies, gas phase; closed-shell steps only; machine-learned potential, ±2 kJ/mol)

barrier in kJ/mol
C=CO/C(=C\CC)OC → C#C.CCCC(=O)OC: 210
C#CC(=O)C(=O)C(C)(C)O → C#C.CC1(C)OC(=O)C1=O: 276
C=CC1(C=O)COCN=N1 → C#C.O/C=C1\COCN=N1: 289
C=CC(C)/N=C/CC=O → C#C.C/C=N/CCC=O: 291
C#CC(=O)NCF → C#C.O=C=NCF: 318
C#CC(F)(CCC)OC → C#C.CC/C=C(\F)OC: 367